Easiest reactions found, calculated (electronic energies, gas phase; products apart, ions in contact)

Reactions of CC1(C(=O)S)COCC1=S

| product | barrier (kJ/mol) | reaction energy (kJ/mol) | kind |
|---|---|---|---|
| CC1=C(S)COC1.O=C=S | 114 ± 3 | -29 ± 3 |  |
| CC1(C(O)=S)COCC1=S | 133 ± 3 | 7 ± 3 | [1,3] hydrogen shift |
| CC1(C(O)=[SH+])COC=C1[S-] | 187 ± 3 | 184 ± 3 | [1,5] hydrogen shift |
| CC1=C([S-])COC1.O=C=[SH+] | 244 ± 9 | 243 ± 9 | dissociation |